[3,3] sigmatropic shift: 6 computed examples (gas phase, electronic energies; closed-shell steps only; ±0.7 kcal/mol)

(barrier, reaction energy; kcal/mol)
C=NC(C)(NO)OC#CS → C/C(=N/CC(S)=C=O)NO: 15.6, -40.5
C=C=NC(O)(C#N)ON=C → C=C(CN=O)/N=C(/O)C#N: 35.3, -7.5
C=CCCC(C=C)CC(C)=O → C=CCC/C=C\COC(=C)C: 55.5, +19.7
C=C=C(C)O/C(F)=C\C → CC#CCC(C)C(=O)F: 22.2, -36.0
C=C=C1PCC1OC(C)=N → C=C(NC(C)=O)C1=CCP1: 33.0, -29.1
C=NC(C)(C)OC=O → CC(C)=NCOC=O: 35.5, -1.7